[1,3] hydrogen shift, calculated (electronic energies, gas phase; closed-shell steps only)

reaction energy, barrier in kcal/mol
CC(N=C=O)NC=N>>CC(N=C=O)/N=C/N  0.4 ± 0.6  51.3 ± 0.6
CNC/C=C(\COC)C(C)=N>>C[NH2+]C/[C-]=C(\COC)C(C)=N  61.1 ± 0.8  64.6 ± 0.8
C=CC(C)(Cl)/C(N)=C/C>>C=CC(C)(Cl)C(=N)CC  -1.3 ± 0.6  71.1 ± 0.6
CC1=NCCN(O)C1>>C=C1CN(O)CCN1  6.2 ± 0.6  67.5 ± 0.6
CPC(C)=C=N>>C/P=C(/C)C=N  -6.7 ± 0.4  51.0 ± 0.6
C=CNC(C)(N)C=O>>C=C[N-]C(C)([NH3+])C=O  40.0 ± 0.6  47.8 ± 0.6
CCOC(C)(O)CN=O>>CCOC(C)(O)/C=N/O  -17.4 ± 0.6  61.9 ± 0.6
[BH3-]O[N+](=O)/C=C/CCl>>[BH3-]O[N+](O)=C=CCCl  29.7 ± 0.6  70.6 ± 0.6
CCC(C)(OC)/C(CS)=N\C>>CCC(C)(OC)/C(=C/S)NC  -2.0 ± 0.8  59.3 ± 0.8
C=NC(N)(F)NO>>C=NC([NH3+])(F)[N-]O  47.4 ± 0.5  55.0 ± 0.5
CCP(C)O/C=C/N>>CCP(C)OCC=N  -2.8 ± 0.6  65.0 ± 0.6
C/N=C1\N=C=C(C)C1C>>CNC1=C(C)C(C)=C=N1  -9.6 ± 2.1  64.3 ± 2.1
CCN(C=N)C1=CN1N>>CCN(C=N)C1=[N+]([NH-])C1  4.8 ± 0.7  56.1 ± 0.7
C=C(O)C(=C=CO)CP>>CC(=O)C(=C=CO)CP  -10.3 ± 0.6  60.9 ± 0.7
SC1=CC(S)NOC1>>[S-]C1C=C(S)CO[NH2+]1  22.3 ± 0.6  30.8 ± 0.6
C=N[SiH2]C(=O)C=N>>C=N/[SiH]=C(/O)C=N  24.6 ± 0.5  65.8 ± 0.5
C=C=C(CC)C(=C)S>>C=C=C(CC)C(C)=S  -6.9 ± 0.6  53.3 ± 0.6
O=C1CC(O)NS1>>OC1=CC(O)NS1  19.8 ± 0.5  79.3 ± 0.5
CNC(=N)C(C)OC>>CN/C(N)=C(/C)OC  14.4 ± 0.6  66.1 ± 0.6
C/C=C(/S)OC(F)=S>>CCC(=S)OC(F)=S  -3.0 ± 0.6  56.6 ± 0.6
COC1C(=O)CC=C1C>>COC1=C(O)CC=C1C  7.6 ± 0.4  82.9 ± 0.4
C=C=C1COCP1>>C=CC1=PCOC1  -16.7 ± 0.5  58.8 ± 0.5
CC/N=C(/O)COP>>CCNC(=O)COP  -12.4 ± 0.6  36.6 ± 0.6
CC(=O)N(C)N1CC1>>C=C(O)N(C)N1CC1  21.4 ± 0.6  65.8 ± 0.6
NC(C=O)/N=N/CS>>NC(C=O)N/N=C/S  -4.2 ± 0.6  62.4 ± 0.6